Calculated relative energies of isomers, kJ/mol (electronic energies, gas phase; best shapes found)

| isomer | energy |
|---|---|
| C1=C[SiH2]C=N1 | 0 |
| [C]1C=[SiH]CN1 | 198 ± 2 |
| [C]1C[SiH]=CN1 | 217 ± 2 |
| [C-]1=C[SiH2]C=[NH+]1 | 219 ± 2 |
| C#CNC=[SiH2] | 251 ± 2 |

---

| isomer | energy |
|---|---|
| O=C1CC(C(=O)Br)C1 | 0 |
| O=C=CCC(=O)CBr | 41 ± 2 |
| O=C1CC[C@@]2(Br)O[C@@H]12 | 50 ± 2 |
| O=C=C/C=C(\Br)CO | 79 ± 2 |
| O=C=C/C=C(/Br)CO | 93 ± 2 |
| O=C=CCC1(Br)CO1 | 137 ± 2 |

---

| isomer | energy |
|---|---|
| BC1=CONCO1 | 0 |
| B/C(O)=C/ON=C | 13 ± 2 |
| C=NOCC1=[O+][BH2-]1 | 40 ± 2 |

---

| isomer | energy |
|---|---|
| CC1=C(C)CC(C)(C)C1 | 0 |
| C=C(C)CC(C)=C(C)C | 86 ± 2 |
| C=C(C)C1(C)CC1(C)C | 111 ± 2 |
| CC(C)=C(C)[C@@H]1C[C@H]1C | 118 ± 2 |

---

| isomer | energy |
|---|---|
| CC1=NNC(C)C(C)=N1 | 0 |
| C/C=C(C)/N=C(/C)N=N | 123 ± 3 |
| C=C(N=[NH2+])[N-]/C(C)=C/C | 250 ± 9 |

---

| isomer | energy |
|---|---|
| C[C@@H]1O[C@H](N)C(=O)N1N | 0 |
| C=CN(N)C(=O)C(N)O | 46 ± 3 |
| CC(O)N(N)C(=O)C=N | 50 ± 3 |
| C/C(=N\N)OC(N)C=O | 90 ± 3 |
| CC1OC(N)=C(O)N1N | 116 ± 3 |